Lowest calculated barriers found (electronic energies, gas phase; from a machine-learned potential, ±0.5 kcal/mol)

reaction, reaction energy, barrier (kcal/mol)
C#CC[C@]12C[C@H]1C2 -> C#CCC(=C)C=C | -27 | 44
C#CC[C@]12C[C@H]1C2 -> C#C/C=C\CC=C | -26 | 86